Computed reactions and their energies (gas phase, no zero-point energy; products apart; from a machine-learned potential, ±0.6 kcal/mol)

C[C@@H]1S[C@@]12C[C@](O)(S)O2
1. C[C@@H]1S[C@@]1(O)CC(O)=S; energy change -20.8 kcal/mol
2. C[C@@H]1S[C@@]1(O)CC(=O)S; energy change -23.1 kcal/mol
3. C[C@@H]1S[C@@]12CC(=O)O2.S; energy change -2.5 kcal/mol
4. C[C@@H]1S[C@@]12CC(=S)O2.O; energy change +6.4 kcal/mol
5. C[C@@H]1S[C@@]1([O-])CC(O)=[SH+]; energy change +36.0 kcal/mol
6. C[C@H]1O[C@@](O)(S)CC1=S; energy change -18.3 kcal/mol
7. C[C@H](S)C1=C[C@](O)(S)O1; energy change +11.3 kcal/mol